Addition, calculated (gas phase, no zero-point energy; relative to separate molecules; closed-shell steps only; from a machine-learned potential)

barrier, reaction energy in kJ/mol
C=C1CCP1.OPC(F)N=S | OP/C(F)=N\SCC1CCP1 | 49 ± 9 | -195 ± 9
Br.C=CCC(=O)SC | CSC(=O)CCCBr | 149 ± 2 | -95 ± 2
CSC(=O)CCl.NO | CSC(O)(CCl)ON | 165 ± 2 | -15 ± 2
CSC(=O)CC(N)=O.NN | CSC(=O)CC(N)(O)NN | 169 ± 3 | -4 ± 3
C/C=C(/C)OCl.Nc1nnco1 | C=C[C@](C)(OCl)[C@@H]1NN=C(N)O1 | 173 ± 4 | -2 ± 4
CSC(=O)Cc1ccc(N)cc1.Cl | CSC(=O)CC1=CC=C(N)C(Cl)C1 | 192 ± 4 | 48 ± 4